[1,2] shift of a group: 8 computed examples (electronic energies, gas phase; closed-shell steps only; machine-learned potential)

barrier, reaction energy in kcal/mol
- C#C/C=C\C([O-])(O)OC → [CH-]=C=CC(O)C(=O)OC: 13.4 ± 0.4, 1.2 ± 0.4
- BrC1CCCS1 → Br[S+]1[CH-]CCC1: 33.4 ± 0.5, 20.7 ± 0.4
- C[C@@H]1P(C)[C@]1(C)N=O → CC1=[N+]([O-])C(C)P1C: 37.4 ± 0.6, -12.9 ± 0.6
- CCC1CSS1 → CCC1CS1=S: 41.4 ± 2.0, 11.7 ± 0.4
- N#CC1(O)CNCCO1 → [C-]#[N+]C1(O)CNCCO1: 43.9 ± 0.7, 15.3 ± 0.6
- C=C1CCN2NC1S2 → C=C1CC[N+]2([S-])NC12: 56.6 ± 0.6, 5.3 ± 0.6
- CC(CN)PCO → C=[PH](O)C(C)CN: 73.8 ± 0.6, 1.7 ± 0.5
- CP(CN)CCBr → C=P(C)(N)CCBr: 76.8 ± 0.5, 8.4 ± 0.5